Computed activation energies (electronic energies, gas phase; relative to separate molecules)

reaction, barrier (kcal/mol)
C/C=C(\C)C(C)(O)F -> C/C=C(\C)C(C)=O.F | 38.0 ± 0.6
C/C=C(\C)C(C)(O)F -> C=C(O)/C(C)=C/C.F | 55.2 ± 0.6
C/C=C(\C)C(C)(O)F -> CC[C@]1(C)O[C@]1(C)F | 64.5 ± 0.6
C/C=C(\C)C(C)(O)F -> C=C(F)/C(C)=C/C.O | 78.3 ± 0.6
C=C=C=NC=S.NC12CN1N2 -> C=C=C(/N=C\S)[C@H]1N2N[C@]12N | 34.9 ± 0.8
CCC(Cl)=C=O.CC[C@H]1C[C@@H]1Br -> CC[C@](Cl)(C=O)[C@H](C)[C@H]1C[C@@H]1Br | 49.8 ± 2.2
CCC(Cl)=C=O.CC[C@H]1C[C@@H]1Br -> CC[C@@H](Cl)C(=O)CC[C@H]1C[C@@H]1Br | 55.6 ± 0.8